Retro-[2+2] cycloaddition, calculated reaction energy and barrier (electronic energies, gas phase; products apart; closed-shell steps only; ±2 kJ/mol)

reaction energy, barrier in kJ/mol
CNSC(=C=C1OCS1)OO>>C=S.CNSC(=C=C=O)OO  -8  151
N[C@]1(O)C(=S)O[C@@H]1O>>N/C(O)=C\O.O=C=S  -33  165
C[C@@H]1N[C@H](N)N1>>CC=N.N=CN  -5  168
CC1(C=S)OCN1N>>C/C(C=S)=N/N.C=O  -11  171
CNSC(=C=C1OCS1)OO>>C=O.CNSC(=C=C=S)OO  +4  187
[SiH3]CSC1=C(Cl)CO1>>C=O.[SiH3]CSC#CCl  +113  264